Computed reactions, easiest found (electronic energies, gas phase; reactants and products apart; closed-shell steps only; machine-learned potential)

product, barrier, reaction energy (eV)

C#CC(O)(CC)C(C)(C)C
C=C.C=C=C(O)C(C)(C)C	2.49 ± 0.02	1.00 ± 0.02  (loss of ethylene)
C=C(C)C.C=C=C(O)CC	2.74 ± 0.02	0.88 ± 0.02
CCC(=C=CO)C(C)(C)C	2.94 ± 0.02	-0.10 ± 0.02  ([1,3] shift of a group)
C#C.CCC(=O)C(C)(C)C	3.30 ± 0.02	0.48 ± 0.02  (loss of acetylene)
C=C1OC1(CC)C(C)(C)C	3.40 ± 0.02	0.02 ± 0.02
C#CC(=O)CC.CC(C)C	3.83 ± 0.02	0.49 ± 0.02
C#CC(O)CC.C=C(C)C	4.42 ± 0.02	1.05 ± 0.02


CC[SiH](C)S.OC1=NN=CC1
CC[Si@](C)(S)[C@@H]1C[C@@H](O)N=N1	1.37 ± 0.03	-0.74 ± 0.03  (addition)
CC[Si@](C)(S)[C@@]1(O)CCN=N1	1.50 ± 0.03	-0.69 ± 0.03  (addition)
CC[Si@H](S)C[C@@]1(O)CCN=N1	2.53 ± 0.03	-0.48 ± 0.03  (addition)
CC[Si@H](S)C[C@@H]1C[C@@H](O)N=N1	2.96 ± 0.03	-0.29 ± 0.03  (addition)
C[C@H]([C@H]1CC(O)=NN1)[Si@@H](C)S	3.65 ± 0.03	-0.77 ± 0.03  (addition)


BN1CCC1C.C1=NCN=CC1
CC1CCN1BN1CCC=NC1	0.97 ± 0.04	-1.92 ± 0.04  (addition)


FC1CSSC1
C1=CSSC1.F	2.78 ± 0.02	0.55 ± 0.02  (loss of hydrogen fluoride)
FCC1CSS1	3.08 ± 0.02	0.68 ± 0.02
FC(C=S)CS	3.22 ± 0.09	0.90 ± 0.02
C=S.FC1CS1	3.82 ± 0.02	2.09 ± 0.02


CS/C(N)=N\O.N[C@H]1C2=C[C@H]21
CSC(=N)N(O)[C@@H]1[C@H]2[C@@H](N)[C@H]21	0.62 ± 0.03	-1.71 ± 0.03  (addition)


C#CC1=CN1.NNC=C=O
C#C[C@]12N[C@H]1[C@H](NN)[C]O2	0.61 ± 0.03	-1.12 ± 0.03  ([3+2] cycloaddition)
NN[C@H]1C(=O)C=C=C2N[C@H]21	0.91 ± 0.03	-2.10 ± 0.03  ([4+2] cycloaddition)